Computed reactions, easiest found (gas phase, no zero-point energy; reactants and products apart; closed-shell steps only)

From COCCC(S)CO
* C=CC(S)CO.CO, barrier 71.2 ± 0.6 kcal/mol; energy change 16.1 ± 0.6 kcal/mol  (loss of methanol)
* C=C(S)CCOC.O, barrier 72.0 ± 0.6 kcal/mol; energy change 10.7 ± 0.6 kcal/mol  (loss of water)
* COCC/C=C/O.S, barrier 74.3 ± 0.6 kcal/mol; energy change 17.6 ± 0.6 kcal/mol  (loss of hydrogen sulfide)
* COCCCC=O.S, barrier 78.2 ± 0.6 kcal/mol; energy change 8.5 ± 0.6 kcal/mol  (loss of hydrogen sulfide)
* CO.COCCC=S, barrier 82.7 ± 0.6 kcal/mol; energy change 25.5 ± 0.6 kcal/mol  (loss of methanol)
* C=O.COCCCS, barrier 94.5 ± 0.6 kcal/mol; energy change 20.0 ± 0.6 kcal/mol  (loss of formaldehyde)

---

From C=C(F)C1=NN1
* C=C(F)N=C=N, barrier 35.4 ± 2.1 kcal/mol; energy change -52.4 ± 0.4 kcal/mol
* C=C(F)NC#N, barrier 36.3 ± 2.0 kcal/mol; energy change -53.8 ± 0.4 kcal/mol
* CC(F)=C1N=N1, barrier 64.8 ± 0.5 kcal/mol; energy change 0.6 ± 0.4 kcal/mol  ([1,5] hydrogen shift)

---

From C=C(C)N(C)P1NS1.CC(S)Br
* CC(Br)SC(C)(C)N(C)P1NS1, barrier 24.7 ± 0.8 kcal/mol; energy change -20.4 ± 0.9 kcal/mol  (addition)

---

From B/C=C(/NC)C(C)N
* B/C=C(\C=C)NC.N, barrier 72.7 ± 0.6 kcal/mol; energy change 18.8 ± 0.6 kcal/mol  (loss of ammonia)